Calculated start, saddle point and product (gas phase, electronic energies; ±2 kJ/mol)

O=C1CC=C(F)S1 → C=CC(F)=S.[C-]#[O+] (retro-[4+1] cycloaddition)

Start (Å)
O -1.3 -0.1 2.2
C -0.8 -0.2 1.1
C 0.4 0.6 0.6
C 0.7 0.3 -0.8
C -0.2 -0.6 -1.3
F -0.2 -1.0 -2.5
S -1.5 -1.2 -0.2
H 1.3 0.4 1.3
H 0.2 1.7 0.8
H 1.5 0.7 -1.4

Saddle point (Å), 173 kJ/mol above the start
O -0.8 -0.8 2.5
C -0.5 -0.6 1.5
C 0.5 0.9 0.5
C 0.7 0.4 -0.8
C -0.4 -0.3 -1.4
F -0.2 -0.9 -2.6
S -1.8 -0.7 -0.5
H 1.4 1.2 1.0
H -0.4 1.4 0.7
H 1.6 0.2 -1.2

Product (Å), 76 kJ/mol from the start
O -1.0 -1.5 2.9
C -0.2 -1.7 2.1
C 0.6 1.3 0.2
C 0.7 0.5 -0.9
C -0.5 -0.3 -1.4
F -0.1 -0.9 -2.5
S -2.0 -0.4 -0.8
H 1.4 1.9 0.6
H -0.4 1.4 0.8
H 1.6 0.4 -1.4

Changing bonds at start, saddle and product (Å; atoms numbered as listed): C2–C3 1.52, 2.04, 3.64; C2–S7 1.80, 2.39, 3.59


CC/C=C(\F)C=N → CCC1NC=C1F (ring closure (ring of 4))

Start (Å)
C -1.9 1.2 -0.9
C -0.7 0.4 -1.3
C -0.1 -0.3 -0.2
C 1.1 -0.1 0.3
F 2.0 0.8 -0.2
C 1.8 -0.9 1.4
N 1.2 -1.8 2.0
H -1.7 1.9 -0.1
H -2.4 1.7 -1.7
H -2.7 0.5 -0.5
H -0.9 -0.2 -2.1
H 0.0 1.1 -1.7
H -0.6 -1.1 0.3
H 2.8 -0.5 1.7
H 1.7 -2.2 2.7

Saddle point (Å), 212 kJ/mol above the start
C -2.0 0.8 -0.8
C -0.6 0.2 -1.0
C 0.1 0.0 0.3
C 1.5 0.4 0.5
F 2.1 1.4 -0.1
C 2.0 -0.7 1.1
N 1.0 -1.7 0.9
H -2.0 1.8 -0.4
H -2.5 0.9 -1.8
H -2.6 0.2 -0.2
H -0.7 -0.7 -1.5
H -0.0 0.9 -1.7
H -0.5 -0.1 1.1
H 2.9 -0.8 1.7
H 0.9 -2.2 1.8

Product (Å), 91 kJ/mol from the start
C -1.6 1.0 -1.0
C -0.7 -0.3 -0.9
C -0.0 -0.4 0.5
C 1.1 0.6 0.8
F 1.2 1.9 0.7
C 2.0 -0.4 0.9
N 1.0 -1.4 0.6
H -1.0 1.9 -0.8
H -2.0 1.0 -2.0
H -2.4 0.9 -0.3
H -1.3 -1.2 -1.0
H 0.1 -0.3 -1.6
H -0.8 -0.4 1.3
H 3.0 -0.5 1.1
H 0.8 -2.1 1.4

Bond lengths, start to saddle to product (Å; atoms in order): C3–N7 2.93, 2.05, 1.51